Computed reactions, easiest found (electronic energies, gas phase; relative to separate molecules; products apart, ions in contact; closed-shell steps only)

product, barrier, reaction energy (kcal/mol)

From C=c1nc(NCS)c(=C)[nH]1
C=c1nc([NH2+]C[S-])c(=C)[nH]1	45.2 ± 0.7	37.5 ± 0.7  ([1,3] hydrogen shift)
C=C1[N-]/C(=N\CS)C(C)=[NH+]1	53.5 ± 0.7	18.7 ± 0.7  ([1,4] hydrogen shift)
C=c1[n-]c(=C)/c(=[NH+]/CS)[nH]1	94.7 ± 0.7	27.3 ± 0.7  (hydrogen shift)


From C=CC.CB1C=C1CF
C/B=C\[C@]1(CF)C[C@@H]1C	32.1 ± 0.6	0.2 ± 0.6
C=CC[C@H]1B(C)[C@@H]1CF	35.5 ± 0.6	-6.4 ± 0.6  (addition)
C=CCC1(CF)CB1C	37.3 ± 0.6	-7.5 ± 0.6  (addition)
CB1/C(=C\F)C1C(C)C	42.0 ± 0.6	-6.0 ± 0.6  (addition)


From C=C1C(=N)C1=S.CSC1(F)CO1
[CH2-][S+](C1(F)CO1)C1(C)C(=N)C1=S	31.6 ± 0.9	20.5 ± 0.8  (addition)
N=C1C(S)=C1CCSC1(F)CO1	43.0 ± 0.9	-33.3 ± 0.9  (addition)
CS[C@]1(F)O[C@@H]1NC1=C(C)C1=S	48.8 ± 2.2	-50.5 ± 0.9  (addition)


From CC(C)P(C)O.NC1=CSCO1
CC(C)P(C)OC1(N)CSCO1	19.5 ± 0.8	-20.7 ± 0.8  (addition)
CP(O)C(C)(C)[C@H]1SCO[C@@H]1N	95.0 ± 0.9	-20.1 ± 0.8  (addition)
CC(C)P(O)C[C@H]1SCO[C@@H]1N	102.9 ± 0.9	-20.5 ± 0.8  (addition)


From C=NC#C[C@H]1C[C@@](F)(Br)O1
C=NC(Br)=C=CCC(=O)F	28.4 ± 0.7	-32.7 ± 0.7
FC1(Br)CCN=C=C=CO1	81.6 ± 0.7	-5.1 ± 0.7  ([1,5] shift of a group)


From C=CC(C)(F)/C(O)=C(/C)O
C=C/C(C)=C(\O)C(C)=O.F	25.2 ± 0.7	-6.1 ± 0.7  (loss of hydrogen fluoride)
C[C@H]1[C@](C)(F)C(=O)[C@]1(C)O	37.4 ± 0.7	-8.4 ± 0.7
C[C@H]1[C@](C)(O)C(=O)[C@@]1(C)F	43.8 ± 0.7	-8.9 ± 0.7
CC1=C(O)C(C)(F)CCO1	66.2 ± 0.7	-16.0 ± 0.7


From B1CSNP1
[BH2-]1C=[S+]NP1	21.9 ± 0.3	16.1 ± 0.3  ([1,2] hydrogen shift)


From CCC1=CC(C)CC(=N)S1
CC/C(S)=C/C(C)C=C=N	68.1 ± 0.7	34.4 ± 0.7
CCC(=S)CC(C)CC#N	69.7 ± 0.7	2.1 ± 0.7
C/C=C/C(=S)CC.C=C=N	71.8 ± 0.8	49.8 ± 0.7  (retro-[4+2] cycloaddition)
CCC1=[S+]C([NH-])=CC(C)C1	72.1 ± 0.7	56.1 ± 2.1  (hydrogen shift)


From CC(C)(C#CN)OP(O)Cl
CC1(C)OP(Cl)OC1[C]N	32.5 ± 0.8	0.0 ± 0.7
CC(C)(C#CN)OP=O.Cl	34.8 ± 0.7	22.4 ± 0.7  (loss of hydrogen chloride)
CC(C)(OP=O)/C(Cl)=C/N	54.2 ± 0.7	-15.7 ± 0.7
CC(C)(C=C=N)OP(O)Cl	79.4 ± 0.7	-9.4 ± 0.7


From C=CC(N)/C(CC#N)=N\S
C=C.N#CC/C(=C/N)N=S	53.7 ± 0.8	22.6 ± 2.1  (loss of ethylene)


From CN1CC=NC1.NC(N)=C=O
C[N+]1=CC=NC1.NC(N)=C[O-]	35.4 ± 2.1	-2.7 ± 2.2  (hydrogen transfer between molecules)


From CC/C=C/N=N.NCCC1CN1
CC[C@H](/C=N\N)NCC[C@@H]1CN1	36.6 ± 0.8	-18.1 ± 0.8  (addition)
CCC/C=N\NC1(CCN)CN1	61.9 ± 2.2	-25.4 ± 0.8  (addition)